Computed reactions, easiest found (gas phase, no zero-point energy; relative to separate molecules; ±0.8 kcal/mol)

reaction, barrier, reaction energy (kcal/mol)
C=C(Br)OCF.ClCC1C=N1 >> FCO[C@@H](Br)C[C@@H]1N=C1CCl  25.9  -35.6